[3,3] sigmatropic shift: 12 computed examples (gas phase, no zero-point energy; closed-shell steps only; machine-learned potential)

reaction energy in kJ/mol
- CC#CC(CS)NC#N → CC(=C=CCS)N=C=N: 11 ± 3
- C=C(F)[C@](N)(Cl)[C@H]1C=N1 → N/C(Cl)=C(\F)CN1C=C1: 172 ± 3
- FC(Cc1cccs1)c1ccc(C(F)(F)F)cc1 → C=C1SC=C[C@H]1[C@H]1C=C(C(F)(F)F)C=C/C1=C\F: 210 ± 5
- C=CCOC1=NNCC1C → C=CCN1NCC(C)C1=O: -64 ± 3
- CC(C#N)C(=C=O)C#CO → CC=C=NC(O)=C=C=C=O: 122 ± 3
- CC1(C=O)CC=CS1 → CC1=COC(C=S)C1: 77 ± 2
- C=C(C)[C@H](C=O)[C@H](N)N=O → C/C(=C/C=O)CO/N=C\N: -73 ± 3
- C=C(O)N(C/N=C/S)C(C)=O → C=NC(S)O/C(C)=N/C(=C)O: 84 ± 3
- CC#CCC(F)c1ccccc1 → C=C=C(C)C1C=CC=C/C1=C/F: 138 ± 4
- C=C=C(O)NOC(=O)C(=C)C → C=C(C)C(=O)OC(=C)C(=N)O: -265 ± 3
- CC(=C=O)SC1=CC(C)O1 → CC#CO[C@H]1C(=S)O[C@@H]1C: 80 ± 3
- C=NCN(C)C(=C)C(=O)Cl → C=NCC/C(=N\C)C(=O)Cl: -28 ± 3